Computed reactions and their energies (electronic energies, gas phase; products apart; from a machine-learned potential, ±3 kJ/mol)

Reactant: C#COC(C)(NC)C(=C)C
Product: C=C(C)/C(C)=N\C.C=C=O
Reaction energy: -65 kJ/mol

Reactant: C#COC(C)(NC)C(=C)C
Product: C#COC1(C)N(C)C1(C)C
Reaction energy: 59 kJ/mol